Calculated barriers (gas phase, no zero-point energy)

Reactions of NC=C=CC1CC1

| product | barrier (kcal/mol) |
|---|---|
| N=C/C=C\C1CC1 | 52 ± 1 |
| C=C/C=C\C=C/N | 54 ± 2 |
| CCC=C=C=CN | 57 ± 2 |
| C=CCC=C=CN | 62 ± 2 |
| C#CC(N)CC=C | 64 ± 1 |
| CC/C=C/C#CN | 72 ± 1 |
| C#CCN.C1=CC1 | 79 ± 1 |
| C#CC=N.C1CC1 | 85 ± 1 |

---

Reactions of O=C(O)CC=C=CCCl

| product | barrier (kcal/mol) |
|---|---|
| C=C/C=C/CCl.O=C=O | 44 ± 1 |
| OC1(O)CC1C#CCCl | 60 ± 1 |
| O=C1CC=C(CCCl)O1 | 69 ± 1 |
| O=C1CC/C(=C/CCl)O1 | 70 ± 1 |
| CC=C=CCCl.O=C=O | 76 ± 1 |
| O.O=C=CC=C=CCCl | 80 ± 1 |
| O=C1CC/C(=C\CCl)O1 | 82 ± 1 |

---

Reactions of O=C(O)C=C=CC1CC1

| product | barrier (kcal/mol) |
|---|---|
| C#CCC1CC1.O=C=O | 46 ± 1 |
| OC(O)=CC#CC1CC1 | 50 ± 1 |
| C=C=CC1CC1.O=C=O | 67 ± 1 |
| OC(O)=C=C=CC1CC1 | 71 ± 1 |
| C#CC=C1CC1.O=CO | 90 ± 1 |

---

Reactions of CC(=O)C=C=CC1CO1

| product | barrier (kcal/mol) |
|---|---|
| C/C(O)=C/C#CC1CO1 | 44 ± 1 |
| CC(=O)/C=C/C=C\C=O | 52 ± 1 |
| CC(=O)C=C=CC(C)=O | 65 ± 2 |
| CO/C=C/C#CC(C)=O | 81 ± 1 |

---

Reactions of [SiH3]C=C=COc1ccccc1

| product | barrier (kcal/mol) |
|---|---|
| C#C[C@@H]([SiH3])[C@H]1C=CC=CC1=O | 42 ± 1 |
| [SiH3]/C=C/C1OC2=CC=CC=C21 | 58 ± 2 |
| [SiH3][C@@H]1C2=COC3=C[C@@H]1C=C[C@H]32 | 69 ± 1 |
| [SiH3]/C=C1\[C@H]2C=C[C@@]3(C=C2)O[C@@H]13 | 81 ± 1 |

---

Reactions of C=CC=C=CC#CC

| product | barrier (kcal/mol) |
|---|---|
| CC#CC#C/C=C\C | 46 ± 1 |